Loss of hydroxide, calculated (electronic energies, gas phase; products in contact; closed-shell steps only; from a machine-learned potential)

(reaction energy; eV)
COc1ccc(CO[O-])cc1 | COc1ccc(C=O)cc1.[OH-] | -2.75 ± 0.02
[O-]OCCCl | O=CCCl.[OH-] | -2.30 ± 0.02
[O-]OCCF | O=CCF.[OH-] | -2.18 ± 0.02
[O-]OCc1cccs1 | O=Cc1cccs1.[OH-] | -2.38 ± 0.03
CP(C)CO[O-] | CP(C)C=O.[OH-] | -2.25 ± 0.02
COCO[O-] | COC=O.[OH-] | -3.10 ± 0.01
[O-]OCF | O=CF.[OH-] | -1.65 ± 0.01
COCCO[O-] | COCC=O.[OH-] | -2.31 ± 0.01
[O-]OCCO | O=CCO.[OH-] | -2.02 ± 0.01
[O-]OCO | C1OO1.[OH-] | 1.36 ± 0.01